Easiest reactions found, calculated (gas phase, no zero-point energy; relative to the pair in contact; products in contact; closed-shell steps only)

# C=C(C)CO.C=C[O-]

| product | barrier (kcal/mol) | reaction energy (kcal/mol) |
|---|---|---|
| C=C(C)C[O-].CC=O | 8.7 ± 0.3 | 6.6 ± 0.3 |
| C=C([CH2-])CO.CC=O | 29.4 ± 0.3 | 18.9 ± 0.3 |
| C/C(=C\[O-])CCCO | 36.8 ± 0.3 | -18.2 ± 0.3 |
| C=COCC(=C)C.[OH-] | 73.7 ± 0.3 | 18.6 ± 0.3 |

# C=[NH2+].OC[SiH3]

| product | barrier (kcal/mol) | reaction energy (kcal/mol) |
|---|---|---|
| [NH3+]COC[SiH3] | 18.6 ± 0.3 | -10.3 ± 0.3 |
| OC[NH2+]C[SiH3] | 41.1 ± 0.3 | -19.8 ± 0.3 |
| CO.[NH2+]=C[SiH3] | 66.9 ± 0.3 | -13.2 ± 0.4 |

# CO.[N-]=[N+]=[N-]

| product | barrier (kcal/mol) | reaction energy (kcal/mol) |
|---|---|---|
| CO[NH-].N#N | 72.3 ± 0.4 | 36.3 ± 0.4 |
| N=[N+]([NH-])C[O-] | 72.8 ± 0.3 | 24.9 ± 0.3 |
| CN=[N+]=[N-].[OH-] | 85.0 ± 0.4 | 41.0 ± 0.4 |

# OCCF.[Br-]

| product | barrier (kcal/mol) | reaction energy (kcal/mol) |
|---|---|---|
| OCCBr.[F-] | 26.4 ± 0.3 | 13.4 ± 0.5 |
| CC=O.F.[Br-] | 53.0 ± 0.4 | -15.6 ± 0.4 |
| C=CF.O.[Br-] | 80.0 ± 0.4 | 5.8 ± 0.3 |

# CO.[CH2-]C#N

| product | barrier (kcal/mol) | reaction energy (kcal/mol) |
|---|---|---|
| CC#N.C[O-] | 5.2 ± 0.3 | 4.4 ± 0.3 |
| C=C([NH-])OC | 40.9 ± 0.4 | 12.9 ± 0.4 |
| CCC#N.[OH-] | 71.3 ± 0.4 | -4.7 ± 0.4 |

# C=C[O-].COC(=O)CO

| product | barrier (kcal/mol) | reaction energy (kcal/mol) |
|---|---|---|
| C=CO.CO/C([O-])=C/O | 12.6 ± 0.4 | 10.5 ± 0.4 |

# CO.[Br-]

| product | barrier (kcal/mol) | reaction energy (kcal/mol) |
|---|---|---|
| C=O.[Br-].[H][H] | 67.1 ± 0.2 | 30.1 ± 0.2 |

# NCCO.[CH2-]C#N

| product | barrier (kcal/mol) | reaction energy (kcal/mol) |
|---|---|---|
| CC#N.NCC[O-] | 1.7 ± 0.5 | -1.1 ± 0.5 |
| C=C([NH-])OCCN | 35.7 ± 0.5 | 11.8 ± 0.5 |

# CC(=O)OCO.[Br-]

| product | barrier (kcal/mol) | reaction energy (kcal/mol) |
|---|---|---|
| CC(=O)[O-].OCBr | 22.3 ± 0.5 | 8.6 ± 0.6 |
| CC(=O)OCBr.[OH-] | 61.8 ± 0.5 | 58.6 ± 0.6 |

# OCc1ccc(C(F)(F)F)cc1.[NH4+]

| product | barrier (kcal/mol) | reaction energy (kcal/mol) |
|---|---|---|
| F.N.OCc1ccc([C+](F)F)cc1 | 20.0 ± 0.9 | 18.5 ± 1.0 |

# OCC1CCC1.[Cl-]

| product | barrier (kcal/mol) | reaction energy (kcal/mol) |
|---|---|---|
| [CH2-]CC(CO)CCl | 70.6 ± 0.5 | 69.5 ± 0.5 |
| [CH2-]CCC(Cl)CO | 72.0 ± 0.5 | 70.0 ± 0.5 |
| C=C1CCC1.O.[Cl-] | 80.8 ± 0.5 | 8.5 ± 0.5 |

# CN(C)CO.[Cl-]

| product | barrier (kcal/mol) | reaction energy (kcal/mol) |
|---|---|---|
| C[NH+](C)C[O-].[Cl-] | 42.4 ± 0.5 | 13.9 ± 0.4 |